Calculated reactions (gas phase, no zero-point energy; relative to the pair in contact; from a machine-learned potential)

{"reactant": "CC(C)/C=C/CCl.[Br-]", "reactions_kcal_mol": [{"product": "CC(C)/C=C/CBr.[Cl-]", "barrier": 19.1, "error": 0.6, "type": "substitution at carbon"}, {"product": "C=CC(Br)C(C)C.[Cl-]", "barrier": 24.1, "error": 0.6}, {"product": "Br.C=CC=C(C)C.[Cl-]", "barrier": 33.2, "error": 0.6, "type": "loss of chloride"}, {"product": "C=C=CC(C)C.Cl.[Br-]", "barrier": 48.8, "error": 0.6, "type": "loss of hydrogen chloride"}]}

{"reactant": "C=C(C)/C=C\\CCl.O=N[O-]", "reactions_kcal_mol": [{"product": "C=C(C)/C=C\\CON=O.[Cl-]", "barrier": 11.3, "error": 0.7, "type": "substitution at carbon"}, {"product": "C=C/C=C(\\C)CON=O.[Cl-]", "barrier": 20.6, "error": 0.7}, {"product": "C=CC(ON=O)C(=C)C.[Cl-]", "barrier": 22.5, "error": 0.8}]}

{"reactant": "C[O-].ClC/C=C/c1ccncc1", "reactions_kcal_mol": [{"product": "C=C=Cc1ccncc1.CO.[Cl-]", "barrier": 3.3, "error": 0.8, "type": "loss of chloride"}, {"product": "CO.Cl/C=C\\C=C1C=C[N-]C=C1", "barrier": 6.1, "error": 0.8, "type": "hydrogen transfer between molecules"}, {"product": "C=CC(OC)c1ccncc1.[Cl-]", "barrier": 8.0, "error": 0.8}]}

{"reactant": "O=[N+]([O-])c1ccc(/C=C/CCl)cc1.[CH2-]C#N", "reactions_kcal_mol": [{"product": "N#CC[O-].O=Nc1ccc(/C=C/CCl)cc1", "barrier": 8.7, "error": 1.1, "type": "substitution at oxygen"}]}

{"reactant": "CC(=O)C/C=C/CCl.C[S-]", "reactions_kcal_mol": [{"product": "C/C([O-])=C/C=C/CCl.CS", "barrier": 7.1, "error": 0.7, "type": "hydrogen transfer between molecules"}, {"product": "C=CC=C.CSC(C)=O.[Cl-]", "barrier": 25.1, "error": 0.7, "type": "loss of chloride"}, {"product": "C=CC(CCl)SC.C[C-]=O", "barrier": 60.8, "error": 0.7}]}

{"reactant": "CS(=O)/C=C/CCl.C[S-]", "reactions_kcal_mol": [{"product": "CSC/C=C/S(C)=O.[Cl-]", "barrier": 7.7, "error": 0.7, "type": "substitution at carbon"}, {"product": "C=CC(SC)S(C)=O.[Cl-]", "barrier": 13.7, "error": 0.7}, {"product": "C/S([O-])=C/C=C\\Cl.CS", "barrier": 20.5, "error": 0.7, "type": "hydrogen transfer between molecules"}]}

{"reactant": "C=C(C)/C=C/CCl.[OH-]", "reactions_kcal_mol": [{"product": "C=C(C)/C=C/CO.[Cl-]", "barrier": 8.0, "error": 0.6, "type": "substitution at carbon"}, {"product": "C=C(C)/[C-]=C/CCl.O", "barrier": 15.7, "error": 0.6, "type": "hydrogen transfer between molecules"}]}

{"reactant": "C#C/C=C\\CCl.[Cl-]", "reactions_kcal_mol": [{"product": "C=CC=C=CCl.[Cl-]", "barrier": 23.8, "error": 0.5}, {"product": "C#CC(Cl)C=C.[Cl-]", "barrier": 26.0, "error": 0.5}, {"product": "Cl/C=C/CCl.[C-]#C", "barrier": 84.2, "error": 0.5, "type": "substitution at carbon"}]}

{"reactant": "C=C[O-].ClC/C=C/c1ccncc1", "reactions_kcal_mol": [{"product": "C=COC(C=C1C=C[N-]C=C1)CCl", "barrier": 9.9, "error": 0.9, "type": "addition"}, {"product": "C=CO.Cl/C=C/C=C1C=C[N-]C=C1", "barrier": 13.7, "error": 0.9, "type": "hydrogen transfer between molecules"}]}

{"reactant": "Fc1ccc(/C=C/CCl)cc1.[F-]", "reactions_kcal_mol": [{"product": "C=C=Cc1ccc(F)cc1.F.[Cl-]", "barrier": 10.3, "error": 0.9, "type": "loss of chloride"}, {"product": "C=CC(F)c1ccc(F)cc1.[Cl-]", "barrier": 17.6, "error": 0.8}]}

{"reactant": "CC(C)/C=C/CCl.[OH-]", "reactions_kcal_mol": [{"product": "CC(C)/C=C/[CH-]Cl.O", "barrier": 2.6, "error": 0.6, "type": "hydrogen transfer between molecules"}, {"product": "C=C=CC(C)C.O.[Cl-]", "barrier": 3.7, "error": 0.6, "type": "loss of chloride"}, {"product": "CC(C)/[C-]=C/CCl.O", "barrier": 6.9, "error": 0.6, "type": "hydrogen transfer between molecules"}, {"product": "CC(C)/C=C/CO.[Cl-]", "barrier": 7.0, "error": 0.6, "type": "substitution at carbon"}]}

{"reactant": "CC#C/C=C/CCl.[CH2-]C#N", "reactions_kcal_mol": [{"product": "CC#C/C=C/CCC#N.[Cl-]", "barrier": 4.8, "error": 0.7, "type": "substitution at carbon"}, {"product": "C[C-]=C=CC(CCl)CC#N", "barrier": 5.3, "error": 0.7, "type": "addition"}, {"product": "C=CC=C=C(C)CC#N.[Cl-]", "barrier": 12.4, "error": 0.7}, {"product": "CC#N.C[C-]=C=C=CCCl", "barrier": 14.5, "error": 0.7, "type": "hydrogen transfer between molecules"}, {"product": "C/[C-]=C(/C=C/CCl)CC#N", "barrier": 15.1, "error": 0.7, "type": "addition"}]}